Easiest reactions found, calculated (gas phase, electronic energies; reactants and products apart; closed-shell steps only; machine-learned potential)

# CC(C)(C)C(C)(N)OCO

| product | reaction energy (kcal/mol) | barrier (kcal/mol) |
|---|---|---|
| C=O.CC(=O)C(C)(C)C.N | 21.4 ± 0.7 | 30.1 ± 0.7 |
| C=C(N)C(C)(C)C.OCO | 16.8 ± 0.7 | 45.5 ± 0.7 |
| C=O.CC(C)(C)C(C)(N)O | 15.5 ± 0.7 | 48.3 ± 0.7 |
| C.CC(C)(C)C(=N)OCO | 8.7 ± 0.7 | 90.7 ± 0.7 |
| CC(=N)OCO.CC(C)C | 5.4 ± 0.7 | 91.6 ± 0.7 |
| CC1(C)CCOC1(C)N.O | -1.5 ± 0.7 | 93.4 ± 0.7 |

---

# C=CCC(=C)C.NC1(CO)CN1

| product | reaction energy (kcal/mol) | barrier (kcal/mol) |
|---|---|---|
| C=CCC(C)(C)NC1(CO)CN1 | -15.1 ± 0.8 | 58.4 ± 0.8 |
| C=CCC(C)(C)N1CC1(N)CO | -15.5 ± 0.8 | 59.9 ± 0.8 |

---

# CC1(C)PC1N.O=C1CC=CO1

| product | reaction energy (kcal/mol) | barrier (kcal/mol) |
|---|---|---|
| CC1(C)PC1NC(=O)C/C=C\O | -18.9 ± 0.8 | 27.0 ± 0.8 |
| CC1(C)P[C@@H]1N[C@]1(O)CC=CO1 | -3.4 ± 0.8 | 35.4 ± 0.8 |

---

# CC(=O)/[O+]=C/[C@@H]1C[C@H]1C

| product | reaction energy (kcal/mol) | barrier (kcal/mol) |
|---|---|---|
| [CH2+][C@@H]1[C@@H](C)[C@H]1OC(C)=O | 18.7 ± 0.4 | 21.2 ± 0.4 |

---

# BrC#CC12[C-]3N1[S+]32

| product | reaction energy (kcal/mol) | barrier (kcal/mol) |
|---|---|---|
| N#CC(=S)C#CBr | -89.1 ± 0.5 | 10.9 ± 0.5 |
| [C-]#[N+]C(=S)C#CBr | -68.9 ± 0.5 | 20.3 ± 2.1 |

---

# CC(=C1CC(C)C1)C(Cl)CF

| product | reaction energy (kcal/mol) | barrier (kcal/mol) |
|---|---|---|
| CC(/C=C/F)=C1CC(C)C1.Cl | 15.4 ± 0.8 | 54.4 ± 0.8 |
| C=CCC(=C)[C@@H](C)[C@H](Cl)CF | 2.0 ± 0.8 | 61.5 ± 2.1 |

---

# CC(=C=O)CP.CSCC(C)C

| product | reaction energy (kcal/mol) | barrier (kcal/mol) |
|---|---|---|
| CSCC(C)(C)C(C)(C=O)CP | -18.4 ± 0.8 | 51.5 ± 2.2 |
| CSC[C@@H](C)[C@@](C)(CP)C(C)=O | -27.6 ± 0.8 | 81.7 ± 0.9 |

---

# C=CC1(C2CC2)CN1

| product | reaction energy (kcal/mol) | barrier (kcal/mol) |
|---|---|---|
| C=C[C-]([NH+]=C)C1CC1 | 12.6 ± 0.6 | 46.1 ± 0.6 |
| C=C/C(=C\N)C1CC1 | -17.1 ± 0.6 | 59.1 ± 0.6 |
| C/C=C(\C=N)C1CC1 | -17.9 ± 0.6 | 61.3 ± 2.1 |
| C=C/C(=N/C)C1CC1 | -10.9 ± 0.6 | 68.8 ± 0.6 |
| C=C=C(CN)C1CC1 | 1.8 ± 0.6 | 76.1 ± 0.6 |
| C/C=C1/CN1.C1=CC1 | 61.4 ± 0.6 | 83.8 ± 0.6 |
| C1N=C1C1CC1.C=C | 29.6 ± 0.6 | 103.1 ± 0.7 |